Easiest calculated reactions found for N#Cc1ccc(C2=CCC2)cc1, by partner (gas phase, no zero-point energy; relative to separate molecules; from a machine-learned potential, ±4 kJ/mol)

barrier and reaction energy in kJ/mol
methylborane → CBC1(c2ccc(C#N)cc2)CCC1   -14   -139
hydrogen chloride → N#Cc1ccc(C2(Cl)CCC2)cc1   139   -75
hydrogen bromide → N#Cc1ccc(C2(Br)CCC2)cc1   111   -85
phosphaethene → N#C[C@]12C=C[C@](C3=CCC3)(C=C1)CP2   90   -1
silane → N#CC1=CC/C(=C2/CCC2[SiH3])C=C1   177   -4
methyl vinyl ether → COCCC1CC=C1c1ccc(C#N)cc1   139   -91